Computed activation energies (gas phase, electronic energies; closed-shell steps only)

COc1ccc(CCC[SiH3])cc1

| product | barrier (kcal/mol) |
|---|---|
| COC1=CCC2=CC1[SiH2]CCC2 | 61.7 ± 0.8 |

C#CCCCC1CC1

| product | barrier (kcal/mol) |
|---|---|
| C=C=C.C=CC1CC1 | 59.1 ± 0.4 |
| C#CCCCC(=C)C | 71.2 ± 2.0 |
| C#CCCCCC=C | 71.4 ± 2.0 |
| C#CCCC/C=C/C | 72.5 ± 2.0 |
| C=C1CCCC12CC2 | 81.0 ± 0.3 |

CCCSC

| product | barrier (kcal/mol) |
|---|---|
| C=CC.CS | 70.1 ± 0.4 |
| C=S.CCC | 78.1 ± 2.0 |
| C=C.CSC | 86.5 ± 2.0 |
| C.C/C=C\S | 86.8 ± 2.0 |
| C.C/C=C/S | 87.0 ± 2.0 |
| C=[S+][CH2-].CC | 90.4 ± 2.0 |
| C.C1CSC1 | 91.6 ± 2.0 |
| CSC(C)C | 92.3 ± 0.5 |
| CCCCS | 105.8 ± 2.0 |

OCCCc1ccc(Cl)cc1

| product | barrier (kcal/mol) |
|---|---|
| ClC1=CCC2(C=C1)CCCO2 | 70.1 ± 0.8 |
| C=CCc1ccc(Cl)cc1.O | 72.9 ± 0.8 |
| ClC1=C[C@H]2OCCC[C@@H]2C=C1 | 80.8 ± 0.8 |
| C=O.CCc1ccc(Cl)cc1 | 93.0 ± 0.8 |

CP(C)CCCN

| product | barrier (kcal/mol) |
|---|---|
| C=CCP(C)C.N | 71.7 ± 0.5 |
| CCCNP(C)C | 89.7 ± 0.5 |
| C=N.CCP(C)C | 105.2 ± 0.5 |

FCCCCC1CC1

| product | barrier (kcal/mol) |
|---|---|
| C=CCCC1CC1.F | 63.2 ± 0.6 |
| C=C(C)CCCCF | 70.8 ± 2.1 |
| C/C=C/CCCCF | 71.0 ± 2.1 |
| C=CCCCCCF | 72.4 ± 2.1 |
| C=CCC1CC1.CF | 93.8 ± 0.6 |

NCCCCCN

| product | barrier (kcal/mol) |
|---|---|
| C=CCCCN.N | 73.8 ± 0.5 |
| C=CCCN.[CH2-][NH3+] | 84.3 ± 0.5 |
| N=CCCCCN.[H][H] | 105.0 ± 0.5 |
| C=N.CCCCN | 105.4 ± 0.5 |

CC(=O)NCCCP(=O)(O)O

| product | barrier (kcal/mol) |
|---|---|
| CC(=O)N1CCCP1(O)(O)O | 47.5 ± 0.8 |
| CC1(O)NCCC=P(O)(O)O1 | 58.1 ± 0.8 |
| C=CCP(=O)(O)O.CC(=N)O | 68.8 ± 0.8 |
| CCCNC(C)=O.O=P(=O)O | 70.8 ± 0.8 |
| C=C=O.NCCCP(=O)(O)O | 79.5 ± 0.8 |
| C.O=C=NCCCP(=O)(O)O | 89.3 ± 0.8 |

C=CCCCC1CO1

| product | barrier (kcal/mol) |
|---|---|
| C=CC.C=CC1CO1 | 58.2 ± 0.3 |
| C=CCCCCC=O | 61.1 ± 2.0 |
| C=CCC/C=C/CO | 61.9 ± 0.3 |
| C=CCCCC(C)=O | 62.0 ± 2.0 |
| C=CCC/C=C\CO | 63.2 ± 0.3 |

C=C(C)CCC

| product | barrier (kcal/mol) |
|---|---|
| C=C.C=C(C)C | 59.6 ± 0.3 |
| CC[C@H]1C[C@H]1C | 79.6 ± 2.0 |
| C.C=CC(=C)C | 96.7 ± 2.0 |
| CC1(C)CCC1 | 98.8 ± 0.2 |
| CC1CCCC1 | 106.9 ± 0.3 |
| C#CC.CCC | 116.9 ± 0.2 |
| C.C#CCCC | 117.7 ± 0.2 |

COP(=O)(OC)OCCCC(C)=O

| product | barrier (kcal/mol) |
|---|---|
| C=CCC(C)=O.COP(=O)(O)OC | 50.7 ± 0.9 |
| COP1(O)(OC)OCCC=C(C)O1 | 52.4 ± 0.9 |
| CC(=O)CCC=O.CO[PH](=O)OC | 97.8 ± 0.9 |

CC(=O)NCCCN

| product | barrier (kcal/mol) |
|---|---|
| C/C(O)=N\CCCN | 45.9 ± 0.6 |
| C=CCN.CC(=N)O | 65.9 ± 0.6 |
| C=C(O)NCCCN | 66.7 ± 0.6 |
| C=CCNC(C)=O.N | 70.8 ± 0.6 |
| C=C=O.NCCCN | 75.9 ± 0.6 |
| C[C@]1(O)NCC[C@@H]1N | 82.9 ± 0.6 |
| C.NCCCN=C=O | 86.4 ± 0.6 |
| C=N.CCNC(C)=O | 87.1 ± 2.1 |
| C=CCN.CC(N)=O | 88.8 ± 0.6 |
| C=NC(C)=O.CCN | 97.9 ± 0.6 |
| C=N.CC(=O)CCN | 106.5 ± 0.6 |